Reactions found by calculation (gas phase, electronic energies; relative to separate molecules; products apart, ions in contact; closed-shell steps only)

c1cn[c:1]([C:2]#[N:3])nc1 → c1cn[c:1]([N+:3]#[C-:2])nc1 ([1,2] shift of a group): broken C1–C2; formed C1–N3; ΔE = 78 ± 2 kJ/mol, activation energy 238 ± 2 kJ/mol

N#Cc1n[cH:2][cH:1][cH:4][n:3]1 → N#CC1=N[C@@H:2]2[C@@H:1]3[N:3]1[C@@H:4]32 (rearrangement): formed C1–N3, C2–C4; ΔE = 318 ± 2 kJ/mol, activation energy 417 ± 2 kJ/mol

N#[C:3][c:2]1nccc[n:1]1 → N#[C:3][N:1]1C=C[CH-][N+]#[C:2]1 ([1,2] shift of a group): broken C2–C3; formed N1–C3; ΔE = 278 ± 2 kJ/mol, activation energy 429 ± 2 kJ/mol

* * *

C[C@]1(O)[C@@:1](C)([Cl:2])[NH:3][C@H:4]1[OH:5] → CC(O)([C:1](C)=[NH:3])[CH:4]=[O:5].[ClH:2] (loss of hydrogen chloride): broken C1–Cl2, N3–C4, O5–H6; formed Cl2–H6; ΔE = 20 ± 3 kJ/mol, activation energy 55 ± 3 kJ/mol

C[C@@]1(O)[C@H](O)N[C@:2]1([CH3:1])[Cl:3] → C[C@@]1(O)[C@H](O)N[C:2]1=[CH2:1].[ClH:3] (loss of hydrogen chloride): broken C1–H4, C2–Cl3; formed Cl3–H4; ΔE = 88 ± 3 kJ/mol, activation energy 87 ± 3 kJ/mol

C[C@@]1(Cl)[C@](C)(O)[C@H:2]([OH:3])[NH:1]1 → C[C@@](Cl)([C@](C)(O)[CH:2]=[O:3])[NH2:1] (rearrangement): broken N1–C2, O3–H4; formed N1–H4; ΔE = -47 ± 3 kJ/mol, activation energy 170 ± 3 kJ/mol

C[C@@]1(Cl)[C@](C)(O)[C@H:2]([OH:3])[NH:1]1 → C[C@@]1(Cl)[C@](C)(O)[CH:2]=[N:1]1.[OH2:3] (loss of water): broken N1–H4, C2–O3; formed O3–H4; ΔE = 81 ± 3 kJ/mol, activation energy 261 ± 3 kJ/mol

C[C@@]1(O)[C@H](O)[NH:4][C@:2]1([CH3:1])[Cl:3] → C[C@@]1(O)[C@H](O)[NH2+:4][C:2]1=[CH2:1].[Cl-:3] (loss of chloride): broken C1–H5, C2–Cl3; formed N4–H5; ΔE = 48 ± 3 kJ/mol, activation energy 301 ± 3 kJ/mol

C[C@]1(Cl)N[C@@H](O)[C@@:1]1([CH3:2])[OH:3] → C[C@]1(Cl)N[C@@H](O)[C:1]1=[CH2:2].[OH2:3] (loss of water): broken C1–O3, C2–H4; formed O3–H4; ΔE = 90 ± 3 kJ/mol, activation energy 324 ± 3 kJ/mol

* * *

C[CH:1]1C(CF)=C[S:4][NH:3][NH:2]1 → C/[CH:1]=C(/C=[S:4])CF.[NH:2]=[NH:3] (retro-[4+2] cycloaddition): broken C1–N2, N3–S4; ΔE = 110 ± 3 kJ/mol, activation energy 138 ± 3 kJ/mol

CC1N[NH:1][S:2]C=C1CF → CC([NH+]=[NH:1])/C(=C\[S-:2])CF (ring opening): broken N1–S2; ΔE = 110 ± 3 kJ/mol, activation energy 144 ± 9 kJ/mol

CC1[NH:1][NH:2][S:3]C=[C:4]1CF → C[C@@H]([N:1]=[NH:2])[C@H:4](C=[S:3])CF (rearrangement): broken N1–H5, N2–S3; formed C4–H5; ΔE = 20 ± 3 kJ/mol, activation energy 191 ± 3 kJ/mol

CC1[NH:1][NH:2][S:3]C=[C:4]1CF → C[C@@H]([N:1]=[NH:2])[C@@H:4](C=[S:3])CF (rearrangement): broken N1–H5, N2–S3; formed C4–H5; ΔE = 24 ± 3 kJ/mol, activation energy 204 ± 3 kJ/mol

* * *

O=[C:1]([Br:2])[C:3]1([OH:4])CCCC1 → C1CC[C:3](=[O:4])C1.[BrH:2].[O+]#[C-:1] (fragmentation): broken C1–Br2, C1–C3, O4–H5; formed Br2–H5; ΔE = 67 ± 3 kJ/mol, activation energy 135 ± 3 kJ/mol

O=[C:1]([Br:2])[C:3]1(O)CCC[CH2:4]1 → O[C:3]1=[CH:4]CCC1.[BrH:2].[O+]#[C-:1] (fragmentation): broken C1–Br2, C1–C3, C4–H5; formed Br2–H5; ΔE = 116 ± 3 kJ/mol, activation energy 190 ± 3 kJ/mol

O=[C:1]([Br:2])[C:3]1([OH:4])CCCC1 → O=[C:1]([C:3]1([Br:2])CCCC1)[OH:4] (rearrangement): broken C1–Br2, C3–O4; formed C1–O4, Br2–C3; ΔE = -48 ± 3 kJ/mol, activation energy 267 ± 3 kJ/mol

O=C(Br)[C:1]1([OH:2])CCC[CH2:3]1 → O=C(Br)[C:1]1=[CH:3]CCC1.[OH2:2] (loss of water): broken C1–O2, C3–H4; formed O2–H4; ΔE = 43 ± 3 kJ/mol, activation energy 296 ± 3 kJ/mol

* * *

CC1=C2[O:1][N:2]2[CH2:3][O:4]1 → CC(C(=[O:1])[N:2]=[CH2:3])=[O:4] (rearrangement): broken O1–N2, C3–O4; ΔE = -431 ± 2 kJ/mol, activation energy 3 ± 2 kJ/mol

* * *

FC(F)(F)c1nccc([CH:1]2[CH2:2][O:3]2)n1 → FC(F)(F)c1nccc([CH2:1][CH:2]=[O:3])n1 (rearrangement): broken C1–O3, C2–H4; formed C1–H4; ΔE = -88 ± 4 kJ/mol, activation energy 236 ± 9 kJ/mol

FC(F)(F)c1nccc([CH:1]2[CH2:2][O:3]2)n1 → FC(F)(F)c1nccc([C:1]([CH3:2])=[O:3])n1 (rearrangement): broken C1–H4, C2–O3; formed C2–H4; ΔE = -115 ± 4 kJ/mol, activation energy 263 ± 9 kJ/mol

FC(F)(F)c1nc([CH:2]2O[CH2:3]2)cc[n:1]1 → FC(F)(F)C1=NC2=[CH:2]O[CH2:3][N:1]1C=C2 ([1,5] shift of a group): broken C2–C3; formed N1–C3; ΔE = 301 ± 4 kJ/mol, activation energy 422 ± 4 kJ/mol

* * *

CC(C)(C)c1ccnc([NH2:2])[n:1]1 → CC(C)(C)c1ccnc(=[NH:2])[nH:1]1 (hydrogen shift): broken N2–H3; formed N1–H3; ΔE = 72 ± 3 kJ/mol, activation energy 216 ± 3 kJ/mol

CC(C)(C)c1cc[n:1]c([NH2:2])n1 → CC(C)(C)c1cc[nH:1]c(=[NH:2])n1 ([1,3] hydrogen shift): broken N2–H3; formed N1–H3; ΔE = 71 ± 3 kJ/mol, activation energy 221 ± 3 kJ/mol

CC(C)(C)c1nc([NH2:2])nc[cH:1]1 → CC(C)(C)C1=NC(=[NH:2])N=C[CH2:1]1 ([1,5] hydrogen shift): broken N2–H3; formed C1–H3; ΔE = 137 ± 3 kJ/mol, activation energy 373 ± 3 kJ/mol

CC(C)(c1n[c:2](N)nc[cH:1]1)[CH3:3] → CC1(C)C2=N[C@H:2](N)N=C[C@H:1]2[CH2:3]1 (rearrangement): broken C3–H4; formed C1–C3, C2–H4; ΔE = 208 ± 3 kJ/mol, activation energy 508 ± 9 kJ/mol

* * *

CCC(=[C:1]=O)[C:2]1(C=O)C[S:3]1 → CCC1=[C:2](C=O)C[S:3][C:1]1=O ([1,3] shift of a group): broken C2–S3; formed C1–S3; ΔE = -149 ± 3 kJ/mol, activation energy 104 ± 3 kJ/mol

CCC(=[C:1]=O)[C:2]1(C=O)[CH2:3][S:4]1 → CC/C([CH:1]=O)=[C:2](\C=O)[CH:3]=[S:4] (rearrangement): broken C2–S4, C3–H5; formed C1–H5; ΔE = 8 ± 3 kJ/mol, activation energy 161 ± 3 kJ/mol

C[CH2:1]C(C1([CH:3]=[O:4])CS1)=[C:2]=O → C/[CH:1]=C1\[C@]2(CS2)[C@H:3]([OH:4])[C:2]1=O (rearrangement): broken C1–H5; formed C2–C3, O4–H5; ΔE = 37 ± 3 kJ/mol, activation energy 274 ± 9 kJ/mol

C[CH2:1]C(C1([CH:3]=[O:4])CS1)=[C:2]=O → C/[CH:1]=C1\C2(CS2)[CH2:3][O:4][C:2]1=O (rearrangement): broken C1–H5; formed C2–O4, C3–H5; ΔE = -89 ± 3 kJ/mol, activation energy 307 ± 3 kJ/mol

* * *

CP1C[C:4]1=[CH2:3].P[C:1](Cl)=C=[CH:2]Cl → CP1C[C@@H:4]1[CH2:3][C@@:1](P)(Cl)C#[C:2]Cl (addition): broken C2–H5; formed C1–C3, H5–C4; ΔE = -115 ± 3 kJ/mol, activation energy 148 ± 3 kJ/mol

* * *

ClCc1ncc[c:2](C[NH2:3])[n:1]1 → ClCC1=NC=C[C:2]2(C[NH:3]2)[NH:1]1 (rearrangement): broken N3–H4; formed N1–H4, C2–N3; ΔE = 137 ± 3 kJ/mol, activation energy 275 ± 4 kJ/mol

NCc1nc([CH2:2][Cl:3])nc[cH:1]1 → NCC1=NC(=[CH2:2])N=C[CH:1]1[Cl:3] ([1,5] shift of a group): broken C2–Cl3; formed C1–Cl3; ΔE = 111 ± 3 kJ/mol, activation energy 290 ± 3 kJ/mol

NCc1nc([CH2:2]Cl)nc[cH:1]1 → NCC1=N/C(=[CH:2]\Cl)N=C[CH2:1]1 ([1,5] hydrogen shift): broken C2–H3; formed C1–H3; ΔE = 108 ± 3 kJ/mol, activation energy 328 ± 3 kJ/mol

ClCc1nc(C[NH2:3])[cH:1][cH:2]n1 → ClCC1=N[CH2:2][CH:1]2C(=N1)C[NH:3]2 (rearrangement): broken N3–H4; formed C1–N3, C2–H4; ΔE = 182 ± 3 kJ/mol, activation energy 444 ± 3 kJ/mol

ClCc1ncc[c:1]([CH2:2][NH2:3])n1 → ClCc1ncc[cH:1]n1.[CH2:2]=[NH:3] (fragmentation): broken C1–C2, N3–H4; formed C1–H4; ΔE = 110 ± 3 kJ/mol, activation energy 465 ± 3 kJ/mol

* * *

C[Si:2](C)(Cl)[CH2:1]C#[N:3] → C[Si:2](C)(Cl)[N:3]=C=[CH2:1] ([1,3] shift of a group): broken C1–Si2; formed Si2–N3; ΔE = 43 ± 2 kJ/mol, activation energy 222 ± 2 kJ/mol

C[Si:2](C)([CH2:1]C#N)[Cl:3] → C[Si:2](C)=[CH:1]C#N.[ClH:3] (loss of hydrogen chloride): broken C1–H4, Si2–Cl3; formed Cl3–H4; ΔE = 306 ± 2 kJ/mol, activation energy 313 ± 2 kJ/mol

C[Si:1](CC#N)([CH3:2])[Cl:3] → C[Si:1](CC#N)=[CH2:2].[ClH:3] (loss of hydrogen chloride): broken Si1–Cl3, C2–H4; formed Cl3–H4; ΔE = 345 ± 2 kJ/mol, activation energy 349 ± 2 kJ/mol

C[Si](C)(Cl)[CH2:1]C#[N:2] → C[Si](C)(Cl)[CH:1]=C=[NH:2] (rearrangement): broken C1–H3; formed N2–H3; ΔE = 90 ± 2 kJ/mol, activation energy 369 ± 2 kJ/mol

* * *

C#C[CH2:2]c1nc(C(=O)O)nc[cH:1]1 → C#C/[CH:2]=C1/N=C(C(=O)O)N=C[CH2:1]1 (hydrogen shift): broken C2–H3; formed C1–H3; ΔE = 100 ± 4 kJ/mol, activation energy 405 ± 4 kJ/mol

O=C(O)c1n[cH:1]c[c:2]([CH2:3]C#[CH:4])n1 → O=C(O)C1=N[CH:1]([CH:4]=C=[CH2:3])C=[C:2]=N1 ([3,3] sigmatropic shift): broken C2–C3; formed C1–C4; ΔE = 286 ± 4 kJ/mol, activation energy 410 ± 4 kJ/mol